Computed barriers and reaction energies (gas phase, no zero-point energy; reactants and products apart; ±2 kJ/mol)

CC(N=[O:3])=[CH2:2].C[C@@H]1[C@H](Cl)O[NH:1]1>>C/C(=N/[OH:3])[CH2:2][N:1]1O[C@@H](Cl)[C@H]1C
broken N1–H4; formed N1–C2, H4–O3
activation energy 73 kJ/mol, ΔE -152 kJ/mol

CC(=[CH2:3])[N:4]=O.C[C@@H:1]1[C@H](Cl)O[NH:2]1>>CC([CH3:3])=[NH+:4][O-].C[C:1]1=[N:2]OC1Cl
broken C1–H5, N2–H6; formed H5–C3, H6–N4
activation energy 165 kJ/mol, ΔE -60 kJ/mol

CC(N=[O:3])=[CH2:2].C[C@H]1NO[C@H:1]1Cl>>C/C(=N/[OH:3])[CH2:2][C@@:1]1(Cl)ON[C@@H]1C
broken C1–H4; formed C1–C2, H4–O3
activation energy 171 kJ/mol, ΔE -181 kJ/mol

---

FC1=NC=C(S)[CH2:1][O:2]1>>FC(/N=C\C(S)=[CH2:1])=[O:2]
broken C1–O2
activation energy 109 kJ/mol, ΔE -9 kJ/mol

FC1=NC=C([SH:1])[CH2:2][O:3]1>>F/C(=N/C=C1/[SH+:1][CH2:2]1)[O-:3]
broken C2–O3; formed S1–C2
activation energy 190 kJ/mol, ΔE +184 kJ/mol

F[C:1]1=NC=C(S)[CH2:2]O1>>F[CH:1]1N=CC(S)=[CH:2]O1
broken C2–H3; formed C1–H3
activation energy 224 kJ/mol, ΔE +1 kJ/mol

F[C:1]1=NC=[C:2](S)[CH2:3]O1>>F[C@@:1]12N=C[C@@H:2](S)[C@@H:3]1O2
broken C3–H4; formed C1–C3, C2–H4
activation energy 340 kJ/mol, ΔE +76 kJ/mol